Calculated relative energies of isomers, eV (gas phase, electronic energies; best shapes found; ±0.02 eV)

C=N/C(C)=C\CN  0.00
CC1=NCC1CN  0.03
C=N/C(C)=C/CN  0.06
C=C1NCC1CN  0.29